Calculated barriers (gas phase, no zero-point energy; closed-shell steps only)

From C/N=C\C#N
* C=NC=C=N, activation energy 240 ± 1 kJ/mol  ([1,5] hydrogen shift)
* C=NC1C=N1, activation energy 260 ± 9 kJ/mol
* C=[NH+][CH-]C#N, activation energy 272 ± 1 kJ/mol  ([1,2] hydrogen shift)